Computed activation energies (gas phase, electronic energies; closed-shell steps only; machine-learned potential)

From COC(C)([O-])Cc1ccc(N)cc1
* COC(C)=O.[CH2-]c1ccc(N)cc1, barrier 85 ± 4 kJ/mol  (dissociation)
* COC(C)(O)[CH-]c1ccc(N)cc1, barrier 181 ± 4 kJ/mol  ([1,3] hydrogen shift)
* C=C(C)OC.Nc1ccc([O-])cc1, barrier 254 ± 4 kJ/mol


From CCN1O[C@@H](C)CO[C@@H]1C
* C/C=N/[C@@H](C)OC[C@H](C)O, barrier 257 ± 9 kJ/mol